Calculated reaction energies (gas phase, electronic energies; relative to separate molecules; products apart, ions in contact)

reaction, reaction energy (kcal/mol)
C=CC#CC.C=COC>>COC1CC=C=C(C)C1,-12.0 ± 0.4
C=CC#CC.C=COC>>COC1CCC=C=C1C,-10.9 ± 0.4
C=CC#CC.C=COC>>C=C=C(C=C)C(C)OC,-21.2 ± 0.4
C=CC#CC.C=COC>>C=C(OC)C(C)=C=CC,-25.8 ± 0.4
BO.C=CC(=O)O>>CC(BO)C(=O)O,-37.5 ± 0.5
BO.C=CC(=O)O>>C/C=C(/O)OBO,-37.0 ± 0.5
BO.C=CC(=O)O>>C=CC=O.OBO,-26.9 ± 0.5
BO.C=CC(=O)O>>C=CC(=O)OBO.[H][H],-25.3 ± 0.5
BO.C=CC(=O)O>>BOC(O)(O)C=C,7.3 ± 0.5
BO.C=CC(=O)O>>BOCCC(=O)O,-14.2 ± 0.5
O=CSC1CN1.OCN(O)S>>O[C@H](OCN(O)S)S[C@@H]1CN1,-2.8 ± 0.8
O=CSC1CN1.OCN(O)S>>O=CON(S)CO.SC1CN1,-1.3 ± 0.8
O=CSC1CN1.OCN(O)S>>O=CO.OCN=[SH+].[S-]C1CN1,11.8 ± 2.1
CP(C)(=O)/C=C\C#N>>CP(C)(O)=C=CC#N,39.5 ± 0.6
CP(C)(=O)/C=C\C#N>>CP1(=O)CC1CC#N,15.8 ± 0.6
CP(C)(=O)/C=C\C#N>>C=P1(C)C=CC(=N)O1,30.7 ± 0.6
CP(C)(=O)/C=C\C#N>>CP(C)(=O)C=C=C=N,37.6 ± 0.6
C=CC1N[SiH2]1.C=CNC(C)=N>>C=C[C@H]1N[Si@@H]1CCNC(C)=N,-28.7 ± 0.8
C=CC1N[SiH2]1.C=CNC(C)=N>>CC(=N)/N=C\C[C@H](C)[C@@H]1N[SiH2]1,-20.4 ± 0.8
C=CC1N[SiH2]1.C=CNC(C)=N>>C=CNC(=C)NCCC1N[SiH2]1,-5.6 ± 0.8
C=CC1N[SiH2]1.C=CNC(C)=N>>C=CN/C(C)=N\CCC1N[SiH2]1,-12.2 ± 0.8
C=CC1N[SiH2]1.C=CNC(C)=N>>C=CC1[SiH2]N1CCNC(C)=N,-15.0 ± 0.8
CC1=CN(C)CC(O)(O)N1>>CC1=CN(C)CC(=O)N1.O,-3.2 ± 0.7
CC1=CN(C)CC(O)(O)N1>>CC1=CN(C)CC(O)=N1.O,7.4 ± 0.7
CC1=CN(C)CC(O)(O)N1>>C/N=C/C(C)=N\C(C)(O)O,9.3 ± 0.7